Calculated relative energies of isomers, kcal/mol (gas phase, electronic energies; best shapes found; ±0.6 kcal/mol)

CC(N)OS(=O)(=O)O < NCCOS(=O)(=O)O < NCC[OH+]S(=O)(=O)[O-] < O=S1(O)(O)NCCO1
0.0, 0.5, 17.6, 46.0

C[C@H]1O[C@H](F)C[C@@]1(F)Cl < C[C@@H](O)[C@](F)(Cl)/C=C\F < C[C@H]1O[C@@H](CF)[C@@]1(F)Cl < C[C@H]1O[C@H](CF)[C@@]1(F)Cl
0.0, 20.5, 27.3, 27.4